Calculated reactions, lowest barriers found (gas phase, electronic energies; products apart)

reactant: C=C(C=O)OC(O)CN
product: CC(=O)C=O.NCC=O
barrier: 37 ± 1 kcal/mol
reaction energy: 7 ± 1 kcal/mol

reactant: C=C(C=O)OC(O)CN
product: C=C(O)C=O.NCC=O
barrier: 47 ± 1 kcal/mol
reaction energy: 9 ± 1 kcal/mol

reactant: C=C(C=O)OC(O)CN
product: C=C(O)C=O.N/C=C/O
barrier: 53 ± 1 kcal/mol
reaction energy: 18 ± 1 kcal/mol

reactant: C=C(C=O)OC(O)CN
product: C#CC=O.NCC(O)O
barrier: 77 ± 1 kcal/mol
reaction energy: 35 ± 1 kcal/mol

reactant: C=C(C=O)OC(O)CN
product: C=COC(CN)OC=O
barrier: 82 ± 1 kcal/mol
reaction energy: -4 ± 1 kcal/mol


reactant: CCC(C)(C)C(N)(O)O
product: CCC(C)(C)C(=O)O.N
barrier: 36 ± 1 kcal/mol
reaction energy: -5 ± 1 kcal/mol

reactant: CCC(C)(C)C(N)(O)O
product: CCC(C)(C)C(N)=O.O
barrier: 37 ± 1 kcal/mol
reaction energy: -5 ± 1 kcal/mol

reactant: CCC(C)(C)C(N)(O)O
product: CCC(C)(C)C(=N)O.O
barrier: 48 ± 1 kcal/mol
reaction energy: 5 ± 1 kcal/mol

reactant: CCC(C)(C)C(N)(O)O
product: CCC(C)C.NC(=O)O
barrier: 75 ± 1 kcal/mol
reaction energy: -10 ± 1 kcal/mol

reactant: CCC(C)(C)C(N)(O)O
product: CCC(C)C.N=C(O)O
barrier: 95 ± 1 kcal/mol
reaction energy: 9 ± 1 kcal/mol


reactant: C/C(CC(C)(O)Cl)=N\CS
product: C/C(CC(C)(O)Cl)=[NH+]\C[S-]
barrier: 36 ± 1 kcal/mol
reaction energy: 22 ± 1 kcal/mol

reactant: C/C(CC(C)(O)Cl)=N\CS
product: CC(=O)C/C(C)=N/CS.Cl
barrier: 38 ± 1 kcal/mol
reaction energy: 14 ± 1 kcal/mol

reactant: C/C(CC(C)(O)Cl)=N\CS
product: C/C(O)=C\C(C)=N\CS.Cl
barrier: 44 ± 1 kcal/mol
reaction energy: 24 ± 1 kcal/mol


reactant: C=C[C@@](C)(Cl)C[C@@H](C)O
product: C=C/C(C)=C/C(C)O.Cl
barrier: 47 ± 1 kcal/mol
reaction energy: 15 ± 1 kcal/mol

reactant: C=C[C@@](C)(Cl)C[C@@H](C)O
product: C[C@@H]1C[C@](C)(Cl)[C@H](C)O1
barrier: 55 ± 1 kcal/mol
reaction energy: -14 ± 1 kcal/mol

reactant: C=C[C@@](C)(Cl)C[C@@H](C)O
product: C/C=C(\C)Cl.C=C(C)O
barrier: 60 ± 2 kcal/mol
reaction energy: 17 ± 1 kcal/mol

reactant: C=C[C@@](C)(Cl)C[C@@H](C)O
product: C=C=C(C)CC(C)O.Cl
barrier: 62 ± 1 kcal/mol
reaction energy: 30 ± 1 kcal/mol

reactant: C=C[C@@](C)(Cl)C[C@@H](C)O
product: C=CC(C)(Cl)/C=C/C.O
barrier: 70 ± 1 kcal/mol
reaction energy: 14 ± 1 kcal/mol

reactant: C=C[C@@](C)(Cl)C[C@@H](C)O
product: C=CCC(C)(Cl)C=C.O
barrier: 71 ± 1 kcal/mol
reaction energy: 15 ± 1 kcal/mol

reactant: C=C[C@@](C)(Cl)C[C@@H](C)O
product: C=CC(C)(C)Cl.CC=O
barrier: 91 ± 1 kcal/mol
reaction energy: 13 ± 1 kcal/mol

reactant: C=C[C@@](C)(Cl)C[C@@H](C)O
product: C[C@@]1(Cl)CCC[C@@H](O)C1
barrier: 98 ± 1 kcal/mol
reaction energy: -24 ± 1 kcal/mol